Computed reactions and barriers (electronic energies, gas phase; reactants and products apart; closed-shell steps only; machine-learned potential)

C/C(=N/O)[C:3]#[N:4].C[NH:1]C(O)=[NH:2] → C/C(=N/O)[C:3]([NH:2]/C(O)=[N:1]\C)=[NH:4] (addition): broken N1–H5; formed N2–C3, H5–N4; ΔE -6 ± 1 kcal/mol, Ea = 43 ± 1 kcal/mol

C/[C:3](C#N)=N/[OH:4].CN[C:1](O)=[NH:2] → CN[C@H:1](O)[NH:2][C@@:3](C)(C#N)N=[O:4] (addition): broken O4–H5; formed C1–H5, N2–C3; ΔE 21 ± 1 kcal/mol, Ea = 53 ± 1 kcal/mol

C/[C:3](C#N)=N/[OH:4].CN[C:1](O)=[NH:2] → CN[C@H:1](O)[NH:2][C@:3](C)(C#N)N=[O:4] (addition): broken O4–H5; formed C1–H5, N2–C3; ΔE 20 ± 1 kcal/mol, Ea = 57 ± 1 kcal/mol

---

C[N:1](C(O[SiH3])=[S:4])[CH2:2][OH:3] → C/[N:1]=C(\O[SiH3])[SH:4].[CH2:2]=[O:3] (loss of formaldehyde): broken N1–C2, O3–H5; formed S4–H5; ΔE 39 ± 1 kcal/mol, Ea = 39 ± 1 kcal/mol

C[N:1]([CH2:2][OH:3])[C:4](=S)[O:5][SiH3] → C[N:1]=[C:4]=S.[CH2:2]=[O:3].[SiH3][OH:5] (fragmentation): broken N1–C2, O3–H6, C4–O5; formed O5–H6; ΔE 37 ± 1 kcal/mol, Ea = 60 ± 1 kcal/mol

C[N:1](C(=S)O[SiH3])[CH2:2][OH:3] → C[NH:1]C(=S)O[SiH3].[CH2:2]=[O:3] (loss of formaldehyde): broken N1–C2, O3–H4; formed N1–H4; ΔE 19 ± 1 kcal/mol, Ea = 63 ± 1 kcal/mol

CN([CH2:1][OH:2])[C:3](=S)O[SiH3] → C[N+](=[CH2:1])[C:3]([S-])(O[SiH3])[OH:2] ([1,3] shift of a group): broken C1–O2; formed O2–C3; ΔE 32 ± 1 kcal/mol, Ea = 70 ± 1 kcal/mol

CN(CO)[C:1](=[S:2])[O:3][SiH3:4] → C/[N+](CO)=[CH:1]/[S:2][SiH2:4][O-:3] (rearrangement): broken C1–O3, Si4–H5; formed C1–H5, S2–Si4; ΔE 6 ± 1 kcal/mol, Ea = 75 ± 1 kcal/mol

---

SC[C@@H:1]1C=C[C@@H:2]([Cl:3])C1 → SC[C:1]1=CC=[CH:2]C1.[ClH:3] (loss of hydrogen chloride): broken C1–H4, C2–Cl3; formed Cl3–H4; ΔE 14 ± 1 kcal/mol, Ea = 41 ± 1 kcal/mol

Cl[C@H]1C[C@H:3]([CH2:2][SH:1])C=[CH:4]1 → ClC1C[CH:3]=C[CH2:4]1.[S:1]=[CH2:2] (fragmentation): broken S1–H5, C2–C3; formed C4–H5; ΔE 29 ± 1 kcal/mol, Ea = 43 ± 1 kcal/mol

SC[C@H]1C[C@H:2]([Cl:3])C=[CH:1]1 → SC[C@H]1C[CH:2]=C[C@@H:1]1[Cl:3] ([1,3] shift of a group): broken C2–Cl3; formed C1–Cl3; ΔE 0 ± 1 kcal/mol, Ea = 48 ± 1 kcal/mol

SC[C@@H]1C=C[C@@H:1]([Cl:2])[CH2:3]1 → SCC1C=C[CH:1]=[CH:3]1.[ClH:2] (loss of hydrogen chloride): broken C1–Cl2, C3–H4; formed Cl2–H4; ΔE 16 ± 1 kcal/mol, Ea = 49 ± 1 kcal/mol

SC[C@H]1C[C@H:3]([Cl:4])[CH:2]=[CH:1]1 → SC[C@H]1C[C@H:3]2[C@@H:1]1[C@H:2]2[Cl:4] (rearrangement): broken C3–Cl4; formed C1–C3, C2–Cl4; ΔE 30 ± 1 kcal/mol, Ea = 57 ± 2 kcal/mol

Cl[C@H]1C=C[C@H:3]([CH2:2][SH:1])C1 → ClC1C=C[CH2:3]C1.[S:1]=[CH2:2] (fragmentation): broken S1–H4, C2–C3; formed C3–H4; ΔE 28 ± 1 kcal/mol, Ea = 80 ± 1 kcal/mol

---

CSS[C@@H](C)[CH2:3][C@H:2](C)[O:1]C → CSSC(C)/[CH:3]=[CH:2]/C.C[OH:1] (loss of methanol): broken O1–C2, C3–H4; formed O1–H4; ΔE 18 ± 1 kcal/mol, Ea = 69 ± 1 kcal/mol

CO[C@@H](C)C[C@H:1]([CH3:2])[S:3]SC → COC(C)C[CH:1]=[CH2:2].CS[SH:3] (fragmentation): broken C1–S3, C2–H4; formed S3–H4; ΔE 28 ± 1 kcal/mol, Ea = 75 ± 1 kcal/mol

CSS[C@@H:4](C)[CH2:3][C@H:2](C)[O:1]C → CSS[C@@H:4](C)[C@H:2](C)[CH2:3][O:1]C (rearrangement): broken O1–C2, C3–C4; formed O1–C3, C2–C4; ΔE 4 ± 1 kcal/mol, Ea = 105 ± 1 kcal/mol